Easiest reactions found, calculated (electronic energies, gas phase; reactants and products apart; closed-shell steps only)

**CC[C@H](N)[C@@H](P)S**
* CCC(N)C1[PH3]S1, ΔE 27.8 ± 0.5 kcal/mol, activation energy 40.1 ± 0.5 kcal/mol
* CCC(N)C=P.S, ΔE 19.9 ± 0.5 kcal/mol, activation energy 62.6 ± 0.5 kcal/mol  (loss of hydrogen sulfide)
* CC/C(N)=C/P.S, ΔE 11.3 ± 0.5 kcal/mol, activation energy 69.5 ± 2.1 kcal/mol  (loss of hydrogen sulfide)
* CCCN.PC=S, ΔE 25.4 ± 0.5 kcal/mol, activation energy 72.6 ± 0.6 kcal/mol

**C=C(C)CSC#CN**
* C=C(C)CC(N)=C=S, ΔE -11.7 ± 0.6 kcal/mol, activation energy 22.6 ± 0.6 kcal/mol  ([3,3] sigmatropic shift)

**CC(CO)NOC(=O)N(C)C**
* CC(=N)CO.CN(C)C(=O)O, ΔE -27.3 ± 0.8 kcal/mol, activation energy 42.8 ± 0.8 kcal/mol
* C/C=N/CO.CN(C)C(=O)O, ΔE -19.7 ± 0.8 kcal/mol, activation energy 59.5 ± 0.8 kcal/mol
* CN(C)C(=O)O.OCC1CN1, ΔE -5.7 ± 0.8 kcal/mol, activation energy 65.4 ± 0.8 kcal/mol
* C=O.CCNOC(=O)N(C)C, ΔE 22.8 ± 0.8 kcal/mol, activation energy 98.4 ± 0.8 kcal/mol  (loss of formaldehyde)

**O=NC1(Cl)OC[SiH2]O1**
* O=NC(=O)OC[SiH2]Cl, ΔE -10.1 ± 2.1 kcal/mol, activation energy 27.2 ± 0.6 kcal/mol
* C=O.ClC1=NO[SiH2]O1, ΔE -22.9 ± 0.6 kcal/mol, activation energy 35.2 ± 0.6 kcal/mol  (loss of formaldehyde)
* C1O[SiH2]1.O=NC(=O)Cl, ΔE 44.5 ± 0.6 kcal/mol, activation energy 58.7 ± 0.6 kcal/mol

**C#CC([SiH3])(OC)C(C)C**
* C=C=C([SiH3])C(C)C.C=O, ΔE 0.6 ± 0.7 kcal/mol, activation energy 40.3 ± 0.7 kcal/mol  (loss of formaldehyde)
* C#CC([SiH2]OC)C(C)C, ΔE -43.3 ± 0.6 kcal/mol, activation energy 46.8 ± 0.6 kcal/mol
* C=C=C([SiH3])OC.C=CC, ΔE 17.5 ± 0.7 kcal/mol, activation energy 54.0 ± 0.6 kcal/mol  (loss of propene)
* COC1=C([SiH3])CCC1C, ΔE -40.5 ± 0.6 kcal/mol, activation energy 71.5 ± 0.6 kcal/mol

**NC1COCSC1**
* CC(N)COC=S, ΔE 3.3 ± 0.5 kcal/mol, activation energy 77.0 ± 2.1 kcal/mol
* [NH3+]C1[CH-]SCOC1, ΔE 71.0 ± 0.5 kcal/mol, activation energy 79.8 ± 0.5 kcal/mol  ([1,3] hydrogen shift)
* C=C(N)COCS, ΔE 13.7 ± 0.5 kcal/mol, activation energy 85.3 ± 2.1 kcal/mol
* [CH2-][SH+]COCC=N, ΔE 78.1 ± 0.5 kcal/mol, activation energy 94.3 ± 0.5 kcal/mol
* COCSCC=N, ΔE 16.9 ± 0.5 kcal/mol, activation energy 107.8 ± 0.5 kcal/mol
* NCC1CSCO1, ΔE 1.0 ± 0.5 kcal/mol, activation energy 123.2 ± 0.5 kcal/mol

**C1SP2CNN12.C=CC#CC#N**
* C=CC#CC(=N)N1CP2SCN12, ΔE -13.3 ± 0.8 kcal/mol, activation energy 50.1 ± 0.8 kcal/mol  (addition)
* CC(C#CC#N)N1CP2SCN12, ΔE -22.2 ± 0.8 kcal/mol, activation energy 74.8 ± 0.8 kcal/mol  (addition)

**CCC(O)(CN)CNCO**
* C=O.CCC(O)(CN)CN, ΔE 16.5 ± 0.7 kcal/mol, activation energy 47.2 ± 0.7 kcal/mol  (loss of formaldehyde)
* C=NCC(O)(CC)CN.O, ΔE 10.0 ± 0.7 kcal/mol, activation energy 56.2 ± 0.7 kcal/mol  (loss of water)
* C/C=C(/CN)CNCO.O, ΔE 16.9 ± 0.7 kcal/mol, activation energy 75.7 ± 0.7 kcal/mol  (loss of water)
* CC/C(=C/NCO)CN.O, ΔE 13.0 ± 0.7 kcal/mol, activation energy 77.3 ± 0.7 kcal/mol  (loss of water)
* CCC(=O)CNCO.CN, ΔE 13.5 ± 0.7 kcal/mol, activation energy 96.6 ± 0.7 kcal/mol  (loss of methylamine)